Computed reactions, easiest found (gas phase, electronic energies; products apart; closed-shell steps only; from a machine-learned potential, ±0.7 kcal/mol)

# COC#CC(C)C(F)(F)Cl

| product | barrier (kcal/mol) | reaction energy (kcal/mol) |
|---|---|---|
| COC#CC(C)=C(F)F.Cl | 60.7 | +20.7 |
| CC(=C=O)C(C)C(F)(F)Cl | 64.4 | -40.9 |
| COC#C/C(C)=C(\F)Cl.F | 71.6 | +19.0 |
| COC#CC(F)(F)C(C)Cl | 77.4 | +2.3 |